Loss of acetaldehyde, calculated reaction energy (electronic energies, gas phase; products apart; closed-shell steps only; machine-learned potential, ±3 kJ/mol)

(reaction energy; kJ/mol)
CC(=C=C=NN)OC(C)O>>CC(=O)C=C=NN.CC=O  -26
C=COC1(F)C=NCN1>>CC=O.FC1=NCN=C1  0
CCOC1(C)C=C(C)NC1>>CC1=CC(C)NC1.CC=O  53
C=COCC([SiH3])OCC>>C=C([SiH3])OCC.CC=O  -8
CC(=C=C=NN)OC(C)O>>CC(O)=C=C=NN.CC=O  60
CCONC(=O)CCO>>CC=O.N=C(O)CCO  -82